Easiest reactions found, calculated (electronic energies, gas phase; relative to separate molecules; closed-shell steps only; machine-learned potential, ±0.8 kcal/mol)

**Cc1ooo[pH]c1F.N=C1NC=C1F**

| product | barrier (kcal/mol) | reaction energy (kcal/mol) | kind |
|---|---|---|---|
| C[C@@]1([C@@]2(F)CNC2=N)OOOP=C1F | 19 | -45 | addition |

* * *

**CC(Cl)C1=NS1.CC/C(F)=C\S**

| product | barrier (kcal/mol) | reaction energy (kcal/mol) | kind |
|---|---|---|---|
| CC[C@@](F)(C=S)N1S[C@@H]1[C@H](C)Cl | 21 | -24 | addition |
| C/C=C(\F)[C@@H](S)N1S[C@@H]1[C@H](C)Cl | 34 | -25 | addition |

* * *

**CC1=CNN2CCC[Si]12O**

| product | barrier (kcal/mol) | reaction energy (kcal/mol) | kind |
|---|---|---|---|
| C[C@@H]1C=[NH+]N2CCC[Si@]12[O-] | 51 | 32 | [1,3] hydrogen shift |
| C[C@@]1(C=N)N2CCC[Si@]21O | 58 | 21 | [1,3] shift of a group |
| C/C(=C/N)[Si]1(O)CCC=N1 | 78 | -16 |  |